Partners for CC(=C=O)CF: lowest calculated barriers found (gas phase, electronic energies; relative to separate molecules; ±3 kJ/mol)

| partner | products | barrier (kJ/mol) | reaction energy (kJ/mol) |
|---|---|---|---|
| borane | BO/C=C(\C)CF | 13 | -251 |
| acetic acid | CC(=O)OC(=O)C(C)CF | 61 | -106 |
| diazomethane | C/C(CF)=C1\N=NCO1 | 78 | -122 |
| furan | C[C@]1(CF)C(=O)[C@H]2C=CO[C@H]21 | 139 | -51 |
| aniline | C[C@]1(CF)C(=O)[C@@H]2C=C[C@@]1(N)C=C2 | 157 | -7 |